Calculated relative energies of isomers, kcal/mol (gas phase, no zero-point energy; best shapes found; ±0.7 kcal/mol)

O=C1NCNCCO1 < C=NCCOC(N)=O < O=C1CNCCON1 < C1COC2(CN1)NO2
0.0, 3.4, 45.9, 63.5

---

CCB1N=C(CC)C(=S)O1 < C/C=C1/NBC(C)OC1=S < C=C[BH-]1N=C(CC)C(=[SH+])O1 ≈ C=CB/N=C(\CC)C(O)=S < CC/C(C=S)=N\BC(C)=O < CCC1=NBC(C)OC1=S < B/N=C(/CC)C(=S)OC=C
0.0, 31.8, 40.3, 40.3, 46.5, 47.9, 67.7